Easiest reactions found, calculated (gas phase, no zero-point energy; products apart; closed-shell steps only; from a machine-learned potential, ±2 kJ/mol)

{"reactant": "CC1=NCCC1C", "reactions_kj_mol": [{"product": "C=C1NCCC1C", "barrier": 298, "reaction_energy": 33, "type": "[1,3] hydrogen shift"}, {"product": "C.CC1=CCC=N1", "barrier": 340, "reaction_energy": 78, "type": "loss of methane"}, {"product": "C[C@]12C[C@H]1CCN2", "barrier": 392, "reaction_energy": 81}]}